Isomers, calculated energies in kJ/mol (electronic energies, gas phase; best shapes found; from a machine-learned potential, ±2 kJ/mol)

isomer,energy
C=CC(O)/[O+]=[Si-]\C,0
C=C[C-](O)/[O+]=[SiH]/C,99
C=CC(=O)[OH+][SiH-]C,114

isomer,energy
CCC/C=C/CC(Br)OC(F)(F)F,0
C=C[C@@H](C)CC[C@@H](Br)OC(F)(F)F,6
FC(F)(F)OC(Br)CCC1CCC1,19

isomer,energy
O=[N+]([O-])CCCBr,0
O=NOCCCBr,12
ON1CCC(Br)O1,30
[O-]/[N+](O)=C\CCBr,52
[O-][N+]1(Br)CCCO1,123

isomer,energy
O=C(O)C(Br)CCCCO,0
OC[C@@H]1CC[C@H](Br)C1(O)O,14
OCCCCC(Br)=C(O)O,94

isomer,energy
COC(=O)CCC(Br)C(=O)O,0
COC(=O)CCC(Br)=C(O)O,95
CO/C(O)=C/CC(Br)C(=O)O,106
COC1(O)CCC(Br)=C(O)O1,126

isomer,energy
CC[C@@H]1CO[C@H](OS(=O)(=O)O)C1,0
CCC(C=O)CCOS(=O)(=O)O,39
CC[C@@H]1CO[C@H]([OH+]S(=O)(=O)[O-])C1,65

isomer,energy
OCn1ccc(F)c1,0
OCC1N=CC=C1F,34
OCC1=NC=CC1F,56
OCC1(F)C=CN=C1,63

isomer,energy
CC1CC=C(CC#N)CC1,0
C[C@@H]1CC=CC[C@H]1CC#N,4
N#CCC1CC=CCCC1,28
C=CCC/C(=C/C)CC#N,104
C=CC1CC=CCC(=N)C1,108
C=CCCC(C=C)CC#N,110
C=C[C@@H]1C=C=N[C@H](C)CC1,213
C=C=NC/C=C\CCC=C,244

isomer,energy
CC(CBr)CC#N,0
CCC(Br)CC#N,4
CCC(C#N)CBr,11
CCC(Br)C=C=N,112
C[C@@H]1N[C]C[C@H]1Br,165
CCC1(Br)CC1=N,172

isomer,energy
C=C/C=C(\S)CCl,0
C/C=C\C(=S)CCl,4
C=C/C=C(/S)CCl,6
C=CCC(=S)CCl,15
SC1(CCl)C=CC1,49